Computed reactant, transition state and product (gas phase, no zero-point energy; from a machine-learned potential, ±1.1 kcal/mol)

C#C/C(O)=C/C(=O)Cc1ccc(N)cc1 → C#CC(=O)/C=C(\O)Cc1ccc(N)cc1 ([1,5] hydrogen shift)

Start (Å)
C -1.347 -0.297 1.583
C -0.267 -1.341 1.772
O 0.107 -1.646 2.912
C 0.288 -1.973 0.595
C 1.221 -2.957 0.722
O 1.686 -3.382 1.891
C -0.979 0.750 0.566
C -1.621 0.830 -0.666
C -1.258 1.783 -1.609
C -0.234 2.690 -1.338
N 0.175 3.614 -2.302
C 0.417 2.615 -0.104
C 0.047 1.659 0.830
C 1.775 -3.617 -0.420
C 2.233 -4.162 -1.394
H -1.543 0.139 2.561
H -2.252 -0.819 1.261
H -0.030 -1.672 -0.390
H 1.216 -2.836 2.572
H -2.422 0.138 -0.896
H -1.771 1.824 -2.561
H -0.539 3.859 -2.967
H 0.617 4.436 -1.924
H 1.219 3.306 0.119
H 0.566 1.618 1.780
H 2.640 -4.642 -2.249

Saddle point (Å), 4.1 kcal/mol above the start
C -1.288 -0.315 1.584
C -0.242 -1.395 1.654
O 0.151 -1.764 2.814
C 0.284 -1.998 0.505
C 1.228 -3.008 0.697
O 1.610 -3.358 1.869
C -0.954 0.754 0.580
C -1.606 0.838 -0.646
C -1.263 1.807 -1.581
C -0.249 2.726 -1.307
N 0.144 3.663 -2.262
C 0.409 2.647 -0.076
C 0.059 1.676 0.847
C 1.801 -3.693 -0.433
C 2.267 -4.261 -1.389
H -1.393 0.097 2.587
H -2.236 -0.790 1.322
H -0.016 -1.693 -0.483
H 0.939 -2.611 2.560
H -2.399 0.138 -0.879
H -1.782 1.852 -2.530
H -0.573 3.906 -2.926
H 0.583 4.484 -1.882
H 1.200 3.350 0.151
H 0.583 1.632 1.795
H 2.684 -4.768 -2.224

Product (Å), -0.3 kcal/mol from the start
C -1.084 -0.151 1.823
C -0.296 -1.425 1.753
O -0.511 -2.218 2.792
C 0.557 -1.757 0.743
C 1.260 -3.010 0.781
O 1.144 -3.834 1.700
C -0.882 0.781 0.665
C -1.666 0.682 -0.482
C -1.452 1.511 -1.575
C -0.439 2.472 -1.546
N -0.180 3.266 -2.664
C 0.349 2.578 -0.399
C 0.125 1.743 0.687
C 2.148 -3.302 -0.332
C 2.877 -3.527 -1.266
H -0.815 0.335 2.764
H -2.134 -0.434 1.918
H 0.706 -1.084 -0.085
H 0.051 -3.022 2.651
H -2.456 -0.057 -0.527
H -2.071 1.414 -2.458
H -0.975 3.405 -3.267
H 0.273 4.140 -2.455
H 1.141 3.316 -0.360
H 0.750 1.840 1.566
H 3.524 -3.744 -2.081

Changing bonds at start, saddle and product (Å; atoms numbered as listed): O6–H19 0.99, 1.22, 1.66; O3–H19 1.66, 1.19, 0.99